Partners for COCBr: lowest computed barriers found (gas phase, no zero-point energy; reactants and products apart; closed-shell steps only)

| partner | products | barrier (kcal/mol) | reaction energy (kcal/mol) |
|---|---|---|---|
| isoprene | COCC/C=C(\C)CBr | 37 ± 1 | -20 ± 1 |
| silane | COC.[SiH3]Br | 55 ± 1 | -30 ± 1 |
| hydrogen chloride | Br.COCCl | 31 ± 1 | 2 ± 1 |
| methyl vinyl ether | COCCC(Br)OC | 45 ± 1 | -25 ± 1 |
| 2-methoxybutadiene | C/C=C(\CC(Br)OC)OC | 57 ± 2 | -26 ± 1 |